Calculated reactions, lowest barriers found (gas phase, no zero-point energy; reactants and products apart; closed-shell steps only)

reaction, barrier, reaction energy (eV)
C/[O+]=C(/C[Si](C)(C)C)OC(C)=O>>COC(=O)C[Si](C)(C)[O+]=C(C)C,1.90 ± 0.04,-1.16 ± 0.04
NCNC(C(=O)O)c1ccc(Cl)cc1>>C=N.NC(C(=O)O)c1ccc(Cl)cc1,2.59 ± 0.04,+0.85 ± 0.04
C#CC(C)(F)F.C/C=C/N(C)C>>C=CC(/C=C/C(C)(F)F)N(C)C,1.39 ± 0.04,-1.56 ± 0.04
C#CC(C)(F)F.C/C=C/N(C)C>>C=CC(C(=C)C(C)(F)F)N(C)C,1.44 ± 0.04,-1.54 ± 0.04
C#CC(C)(F)F.C/C=C/N(C)C>>C=C(C(C)/C=[N+](\[CH2-])C)C(C)(F)F,2.29 ± 0.09,-0.63 ± 0.04
C#CC(C)(F)F.C/C=C/N(C)C>>CC1=C[C@@H](N(C)C)[C@H](C)C1(F)F,3.83 ± 0.04,-2.54 ± 0.04
COCC(NP(C)C)C(=O)O>>COCCNP(C)C.O=C=O,3.44 ± 0.03,-0.16 ± 0.03
O=CC(Nc1ccc(F)cc1)C(=O)O>>O/C=C/Nc1ccc(F)cc1.O=C=O,1.06 ± 0.04,+0.18 ± 0.04
O=CC(Nc1ccc(F)cc1)C(=O)O>>O=C(O)[C@@H]1NC2=C[C@@H]3O[C@H]1[C@H]2C=C3F,2.85 ± 0.04,+2.44 ± 0.04
O=CC(Nc1ccc(F)cc1)C(=O)O>>O=C=O.O=CCNc1ccc(F)cc1,3.33 ± 0.04,-0.30 ± 0.04
O=CC(Nc1ccc(F)cc1)C(=O)O>>O=CC(/N=C1\C=CC(F)=CC1)C(=O)O,3.56 ± 0.04,+1.26 ± 0.04
CN(C)NC(C(=O)O)S(C)(=O)=O>>CN(C)/N=C\C(=O)O.CS(=O)O,1.50 ± 0.04,+0.98 ± 0.04
CN(C)NC(C(=O)O)S(C)(=O)=O>>C=S1(=O)OC(O)(O)C1NN(C)C,3.08 ± 0.04,+2.58 ± 0.04
CN(C)NC(C(=O)O)S(C)(=O)=O>>CN(C)NC(=C=O)S(C)(=O)=O.O,3.08 ± 0.04,+1.62 ± 0.04